Calculated relative energies of isomers, kcal/mol (gas phase, no zero-point energy; best shapes found; ±0.6 kcal/mol)

C=C[C@](C)(N)[C@@](C)(Cl)C(C)=O  0
CC(=O)[C@](C)(Cl)[C@@]1(C)N[C@@H]1C  7
C=C[C@]1(C)N[C@@](C)(O)[C@]1(C)Cl  10
C/C(N)=C/CO/C(C)=C(\C)Cl  13

S=CC1=NC=CCO1  0
S=CC1N=CC=CO1  3
S=CC1=N[C@H]2C[C@H]2O1  6
C1=CN2[C@H]3O[C@@H]1S[C@H]32  7
O=C/C=C\N=C\C=S  8
O=C/C=C\N=C/C=S  9
S=C1C2OCC=CN12  26

C/C(=C\B(O)O)OC=O  0
CC(C=O)(C=O)B(O)O  2
C=C(C=O)C(O)B(O)O  9
CC(=C=O)C(O)B(O)O  15
C[C@]1(C=O)O[C@@H]1B(O)O  21

C/C(N)=C(C)/C(C)=C/N  0
CC(=N)/C(C)=C(/C)CN  2
C=C(/C(C)=C/N)C(C)N  5
C=CC(C)(N)/C(C)=C/N  7
C/C(=C\N)[C@]1(C)N[C@H]1C  14